Computed reactions and barriers (gas phase, no zero-point energy; products apart; closed-shell steps only; from a machine-learned potential)

N=C1C(=S)CC[C:2]1([CH3:1])[F:3]>>N=C1C(=S)CC[C:2]1=[CH2:1].[FH:3]
broken C1-H4, C2-F3; formed F3-H4
barrier 238 ± 3 kJ/mol, ΔE +62 ± 3 kJ/mol

CC1(F)C[CH2:1]C(=[S:2])C1=N>>CC1(F)C[CH:1]=C([SH:2])C1=N
broken C1-H3; formed S2-H3
barrier 266 ± 3 kJ/mol, ΔE -11 ± 3 kJ/mol

N=[C:4]1C(=[S:3])CC[C:2]1(F)[CH3:1]>>N=[C:4]=C(CC[C:2](F)=[CH2:1])[SH:3]
broken C1-H5, C2-C4; formed S3-H5
barrier 288 ± 3 kJ/mol, ΔE +135 ± 3 kJ/mol

CC1(F)CC[C:1](=S)[C:2]1=[NH:3]>>CC(F)(CC[CH:1]=S)[C:2]#[N:3]
broken C1-C2, N3-H4; formed C1-H4
barrier 413 ± 9 kJ/mol, ΔE +38 ± 3 kJ/mol

C[C:1]1(F)CCC(=S)[C:2]1=[NH:3]>>C[CH:1](F)CCC(=S)[C:2]#[N:3]
broken C1-C2, N3-H4; formed C1-H4
barrier 420 ± 3 kJ/mol, ΔE +28 ± 3 kJ/mol

CC1CC(=[S:2])C(=[CH2:1])OC1=O>>CC1CC2=C(OC1=O)[CH2:1][S:2]2
formed C1-S2
barrier 145 ± 3 kJ/mol, ΔE +30 ± 3 kJ/mol

C[CH:4]1CC(=S)C(=[CH2:1])[O:2][C:3]1=O>>C[C:4](CC(=S)C([CH3:1])=[O:2])=[C:3]=O
broken O2-C3, C4-H5; formed C1-H5
barrier 300 ± 3 kJ/mol, ΔE +82 ± 3 kJ/mol

C=C1C(=S)C[CH:3](C)[C:2](=O)[O:1]1>>C=C(C(=S)C[C:3](C)=[C:2]=O)[OH:1]
broken O1-C2, C3-H4; formed O1-H4
barrier 304 ± 3 kJ/mol, ΔE +107 ± 3 kJ/mol

O=C1O[C:2](=[CH2:1])C(=S)CC1[CH3:3]>>O=C1O[C@:2]2([CH3:1])C(=S)C[C@H]1[CH2:3]2
broken C3-H4; formed C1-H4, C2-C3
barrier 312 ± 9 kJ/mol, ΔE -53 ± 3 kJ/mol

C=C1OC(=[O:1])[CH:2](C)CC1=S>>C=C1OC([OH:1])=[C:2](C)CC1=S
broken C2-H3; formed O1-H3
barrier 313 ± 3 kJ/mol, ΔE +85 ± 3 kJ/mol